Isomers by computed energy, eV (gas phase, no zero-point energy; best shapes found)

C=C/C(=N/C)C(C)(C)CCl < CN1CC=C1C(C)(C)CCl < C[N+]1=CC[C-]1C(C)(C)CCl
0.00, 0.31 ± 0.03, 1.61 ± 0.03

CC#C/C(=C/Br)OC(O)=S < C=CC1=C(OC(O)=S)C1Br < CC1=C=C2O[C@]1(O)S[C@@H]2Br
0.00, 0.65 ± 0.03, 2.58 ± 0.03

CC1(C)CN=C1N < C=C(C)/C(N)=N\C < C=NC(N)=C(C)C < C=[NH+]C([NH-])=C(C)C
0.00, 0.01 ± 0.02, 0.30 ± 0.02, 1.78 ± 0.09

CO[C@]1(C)CP(N)[C@@H](C)N1 < CNC(C)P(N)CC(C)=O < C=C(CP(N)C(C)N)OC < COC(C)(C)NC(C)P=N
0.00, 0.07 ± 0.03, 0.77 ± 0.03, 1.19 ± 0.03

C=CC(=C)CC=C=O < C=CC1=C(C=C)OC1 < C=CC12CC=C1OC2
0.00, 0.70 ± 0.01, 2.65 ± 0.01

C=C(C)C1(O)CCNO1 < C=C(C)C(=O)CCNO < CC1(C)OC12CCNO2
0.00, 0.15 ± 0.03, 0.45 ± 0.03